Easiest reactions found, calculated (electronic energies, gas phase; products apart; closed-shell steps only)

Reactions of O=C(O)[C@@H]([SiH3])C[C@@H]1CO1

| product | barrier (kcal/mol) | reaction energy (kcal/mol) |
|---|---|---|
| CC(=O)CC([SiH3])C(=O)O | 60.1 ± 2.1 | -30.4 ± 0.6 |
| O=C=O.[SiH3]CCC1CO1 | 72.9 ± 0.6 | -3.4 ± 0.6 |